Calculated relative energies of isomers, kJ/mol (gas phase, no zero-point energy; best shapes found; from a machine-learned potential)

CCC(=O)CCC(=O)OC  0
CC/C(O)=C/CC(=O)OC  39 ± 2
CC/C(O)=C/C=C(\O)OC  143 ± 2

FC1(F)CNOC1S  0
F[C@H]1ONC[C@]1(F)S  10 ± 2
ONCC(F)(F)C=S  52 ± 2
O=NCC(F)(F)[CH-][SH2+]  294 ± 2

N[C@]12CCCC[C@H]1NC2=O  0
N=C1CCCCCNC1=O  4 ± 3
N[C@@H]1C[C@H]2CC[C@]1(N)C2=O  15 ± 3
N[C@]12CCCC[C@H]1N=C2O  66 ± 3
N[C@]12CCCC[C@H]1N2C=O  70 ± 3
N=CCCCCC(N)=C=O  162 ± 3
N/C1=C([O-])\[NH+]=C/CCCC1  234 ± 9

C=NC(=C)CC(=O)F  0
C=C(C)/N=C\C(=O)F  9 ± 2
O=C(F)CN=C1CC1  80 ± 2
O/C(F)=C/N=C1CC1  170 ± 2